Computed reactions and their energies (gas phase, no zero-point energy; reactants and products apart; closed-shell steps only; ±0.7 kcal/mol)

**OC=C=C(Br)C=C=C1CN1**
  Br.O=CC#CC=C=C1CN1   ΔE = 12.7 kcal/mol
  O=C/C=C(\Br)C=C=C1CN1   ΔE = -24.3 kcal/mol
  OC=C=C(Br)/C=C1/C2CN12   ΔE = 1.1 kcal/mol

* * *

**CN(C)C(O)F**
  CN(C)C=O.F   ΔE = -3.7 kcal/mol
  CNC.O=CF   ΔE = 11.8 kcal/mol
  C=NC.O=CF.[H][H]   ΔE = 42.0 kcal/mol
  C/N=C/O.CF   ΔE = 17.0 kcal/mol
  C/N=C/F.CO   ΔE = 24.7 kcal/mol

* * *

**CC[C@H]([SiH3])[C@@](N)(CO)OC**
  CCC([SiH3])C(=N)CO.CO   ΔE = 10.5 kcal/mol
  CC/C([SiH3])=C(\CO)OC.N   ΔE = 15.6 kcal/mol
  CCC([SiH3])/C(=C\O)OC.N   ΔE = 16.1 kcal/mol
  C=O.CC[C@H]([SiH3])[C@H](N)OC   ΔE = 17.9 kcal/mol

* * *

**CNC(C)(C=O)C(C)=N**
  CC#N.CN/C(C)=C\O   ΔE = 11.2 kcal/mol
  C=C1N[C@H](O)[C@@]1(C)NC   ΔE = 14.2 kcal/mol
  C/N=C(/C)C(C)=N.C=O   ΔE = 25.3 kcal/mol
  C.CNC(C)(C#N)C=O   ΔE = 7.2 kcal/mol

* * *

**F/C=C1\CC1S.OCCC(=S)Br**
  OC/C=C(/Br)S[C@H](F)[C@H]1C[C@H]1S   ΔE = -32.6 kcal/mol
  OCC[C@](S)(Br)[C@H](F)C1=C[C@H]1S   ΔE = -7.6 kcal/mol
  OCC[C@H](Br)S[C@@H](F)C1=C(S)C1   ΔE = -8.8 kcal/mol

* * *

**C=CC(=O)/C(Br)=C(\C)O**
  C=C/C(O)=C(\Br)C(=C)O   ΔE = 11.1 kcal/mol